Dissociation: 5 computed examples (gas phase, no zero-point energy; products in contact; from a machine-learned potential, ±0.6 kcal/mol)

reaction energy in kcal/mol
- C#CSC(N)N(C)CC → C#C[S-].CC/[N+](C)=C/N: 2
- CN1OC=C(N)C1(N)Cl → Cn1occ(N)c1=[NH2+].[Cl-]: -11
- C=C(C)[C@@H](CC)N[C@@H](O)Br → C=C(C)C(CC)/[NH+]=C\O.[Br-]: -1
- CC(C)NC(C)Br → C/C=[NH+]/C(C)C.[Br-]: 5
- C#C/C=C\C([O-])(OC)OC → C#CC=[CH-].COC(=O)OC: 29